Computed reactions, easiest found (electronic energies, gas phase; products apart)

product, barrier, reaction energy (kJ/mol)

From CCNC(Cl)=C=O
CCN=C=C=O.Cl	205 ± 9	127 ± 2  (loss of hydrogen chloride)
Cl[C@]12NCC[C@H]1O2	223 ± 9	-29 ± 2
C=C.N=C(Cl)C=O	223 ± 2	32 ± 2  (loss of ethylene)
OC1=C(Cl)NCC1	311 ± 2	-67 ± 2